Loss of ethylene, calculated reaction energy (electronic energies, gas phase; products apart; closed-shell steps only)

reaction energy in kJ/mol
C=C[C@](O)(CC)[C@H](S)NC>>C/C=C(/O)C(S)NC.C=C  105 ± 3
C=CC(O)(F)CCC>>C=C.CCCC(=O)F  24 ± 2
CCOCC>>C=C.CCO  81 ± 1
C=CN(CC)C(C)=O>>C/C=N/C(C)=O.C=C  113 ± 2
CCO/C(F)=C(\C)OC>>C=C.COC(C)C(=O)F  -31 ± 3
CCSC/C=C\N>>C=C.N/C=C\CS  110 ± 2
C=NP(C)CC>>C/N=P/C.C=C  141 ± 2
CCOC(C)(CC)C(C)=O>>C=C.CCO/C(C)=C(/C)O  147 ± 2
CCN1C(=S)C[C@H](C)C[C@@H]1C>>C=C.C[C@H]1CC(=S)N[C@@H](C)C1  88 ± 3
CCN(CC)CC(C)(C)O>>C=C.CCNCC(C)(C)O  74 ± 3
CC[SiH2][C@](C)(F)[C@@H](C)CO>>C=C.C[C@@H](CO)[C@@](C)(F)[SiH3]  141 ± 3
CCC(C)(Cl)/N=C(/O)CF>>C/C(Cl)=N\C(O)CF.C=C  140 ± 3